Easiest reactions found, calculated (electronic energies, gas phase; reactants and products apart; closed-shell steps only)

Reactions of Nc1cccnc1C=O
- N=C1C=CC=NC1C=O: activation energy 84.4 ± 0.7 kcal/mol; ΔE = 36.4 ± 0.6 kcal/mol  ([1,3] hydrogen shift)
- N=C1C=CCN=C1C=O: activation energy 108.0 ± 0.6 kcal/mol; ΔE = 32.8 ± 0.6 kcal/mol  ([1,5] hydrogen shift)


Reactions of CS.NC(=O)C1=CCC1
- CSC(N)(O)C1=CCC1: activation energy 34.5 ± 0.6 kcal/mol; ΔE = 2.6 ± 0.6 kcal/mol  (addition)
- CSC(=O)C1=CCC1.N: activation energy 35.8 ± 0.6 kcal/mol; ΔE = 0.9 ± 0.6 kcal/mol
- CS[C@@H]1CC[C@H]1C(N)=O: activation energy 41.6 ± 0.6 kcal/mol; ΔE = -28.8 ± 0.6 kcal/mol  (addition)
- N/C(O)=C1\CCC1CS: activation energy 57.4 ± 0.6 kcal/mol; ΔE = -4.9 ± 0.6 kcal/mol  (addition)
- NC(=O)[C@@H]1CC[C@H]1CS: activation energy 79.0 ± 0.6 kcal/mol; ΔE = -28.8 ± 0.6 kcal/mol  (addition)


Reactions of COC(=O)C1=CCC1.FB(F)F
- COB(F)F.O=C(F)C1=CCC1: activation energy 28.1 ± 0.8 kcal/mol; ΔE = 20.2 ± 0.8 kcal/mol
- C=O.[O+]#CC1([B-](F)(F)F)CCC1: activation energy 62.2 ± 0.8 kcal/mol; ΔE = 30.3 ± 0.8 kcal/mol


Reactions of N#CCc1cccnc1O
- N#CCc1ccc[nH]c1=O: activation energy 37.8 ± 0.7 kcal/mol; ΔE = -0.6 ± 0.7 kcal/mol  (hydrogen shift)
- N=C1Cc2cccnc2O1: activation energy 62.9 ± 0.7 kcal/mol; ΔE = 2.5 ± 0.7 kcal/mol
- C#N.C=C1C=CC=NC1=O: activation energy 68.6 ± 0.7 kcal/mol; ΔE = 48.2 ± 0.7 kcal/mol  (loss of hydrogen cyanide)


Reactions of O=C1CCOC(=O)S1
- O=C1CCOC(=S)O1: activation energy 59.6 ± 0.6 kcal/mol; ΔE = 12.6 ± 0.6 kcal/mol  ([1,3] shift of a group)
- O=C=CCOC(=O)S: activation energy 63.5 ± 0.6 kcal/mol; ΔE = 20.7 ± 0.6 kcal/mol
- O=C1OCC=C(O)S1: activation energy 69.0 ± 0.6 kcal/mol; ΔE = 16.3 ± 0.6 kcal/mol  ([1,3] hydrogen shift)
- O=C=CCOC(O)=S: activation energy 71.9 ± 0.6 kcal/mol; ΔE = 27.4 ± 0.6 kcal/mol
- C=CC(=O)SC(=O)O: activation energy 72.4 ± 0.6 kcal/mol; ΔE = 11.0 ± 0.6 kcal/mol
- O=CCC(=O)SC=O: activation energy 80.5 ± 0.6 kcal/mol; ΔE = 19.4 ± 0.6 kcal/mol


Reactions of C=CC(C)(N)Cl.O=C=C(S)C=O
- CC(N)(Cl)CCC(=O)C(=S)C=O: activation energy 24.6 ± 0.8 kcal/mol; ΔE = -23.4 ± 0.8 kcal/mol  (addition)
- C[C@@](N)(Cl)[C@@H]1COC=C(S)C1=O: activation energy 26.3 ± 0.8 kcal/mol; ΔE = -34.6 ± 0.8 kcal/mol  ([4+2] cycloaddition)
- CC(N)(Cl)CCSC(=C=O)C=O: activation energy 49.6 ± 0.8 kcal/mol; ΔE = -27.0 ± 0.8 kcal/mol  (addition)


Reactions of C=[N+](C)[O-].NC1=CCC1
- CN1C[C@@H]2CC[C@]2(N)O1: activation energy 13.0 ± 0.6 kcal/mol; ΔE = -37.6 ± 0.6 kcal/mol  ([3+2] cycloaddition)


Reactions of CCN(C)/P(=C/[O-])=[NH+]/N
- C=NCC.NN/P=C\O: activation energy 49.8 ± 0.6 kcal/mol; ΔE = 29.4 ± 0.7 kcal/mol


Reactions of CC1(C)S[C@@]2(N(N)Cl)O[C@@]12C
- CC1(C)S[C@@]2(N=N)O[C@@]12C.Cl: activation energy 18.6 ± 0.8 kcal/mol; ΔE = -4.3 ± 0.8 kcal/mol  (loss of hydrogen chloride)
- CC(=O)C1(N(N)Cl)SC1(C)C: activation energy 40.9 ± 0.8 kcal/mol; ΔE = -16.2 ± 0.8 kcal/mol
- C=C1C(C)(C)SC1(O)N(N)Cl: activation energy 56.5 ± 0.8 kcal/mol; ΔE = -14.4 ± 0.8 kcal/mol


Reactions of C1=CCC1.CNC
- CN(C)C1CCC1: activation energy 44.1 ± 0.5 kcal/mol; ΔE = -27.4 ± 0.5 kcal/mol  (addition)


Reactions of CC(=O)Nc1cccnc1O[N+](=O)[O-]
- CC(=O)Nc1cccn([N+](=O)[O-])c1=O: activation energy 18.9 ± 1.0 kcal/mol; ΔE = -8.3 ± 1.0 kcal/mol  (shift of a group)
- CC(=O)Nc1cccnc1OON=O: activation energy 117.8 ± 2.4 kcal/mol; ΔE = 26.1 ± 1.0 kcal/mol  ([1,2] shift of a group)


Reactions of C[C@@]1(O)N=C[C@H]1F
- C/C(O)=N\C=C\F: activation energy 23.4 ± 0.5 kcal/mol; ΔE = -15.3 ± 0.5 kcal/mol  (ring opening)
- CC(=O)C(F)C=N: activation energy 63.3 ± 0.5 kcal/mol; ΔE = -16.7 ± 0.5 kcal/mol
- CC1=N[C@H](O)[C@H]1F: activation energy 68.1 ± 0.5 kcal/mol; ΔE = -2.1 ± 0.5 kcal/mol  ([1,3] shift of a group)
- [C-]#[N+]C(C)(O)CF: activation energy 72.1 ± 0.5 kcal/mol; ΔE = -4.6 ± 0.5 kcal/mol